Computed barriers for different R in [R]c1ccccn1 with hydrogen bromide (addition) (gas phase, electronic energies; relative to separate molecules; lowest routes found; machine-learned potential, ±0.7 kcal/mol)

R = chloro: Br.Clc1ccccn1 → ClC1(Br)C=CCC=N1

barrier, kcal/mol
Br.CP(C)c1ccccn1 → CP(C)C1(Br)C=CCC=N1: 34.3
Br.ClCc1ccccn1 → ClCC1(Br)C=CCC=N1: 34.8
Br.OB(O)c1ccccn1 → OB(O)C1(Br)C=CCC=N1: 36.0
Br.Fc1ccccn1 → FC1(Br)C=CCC=N1: 36.8
Br.FC(F)c1ccccn1 → FC(F)C1(Br)C=CCC=N1: 37.5
Br.Clc1ccccn1 → ClC1(Br)C=CCC=N1: 38.1
Br.Brc1ccccn1 → BrC1(Br)C=CCC=N1: 38.4
Br.FC(F)(F)c1ccccn1 → FC(F)(F)C1(Br)C=CCC=N1: 40.0
Br.CS(=O)(=O)c1ccccn1 → CS(=O)(=O)C1(Br)C=CCC=N1: 42.6